Loss of ketene: 12 computed examples (gas phase, electronic energies; products apart; closed-shell steps only; machine-learned potential)

reaction energy, barrier in kcal/mol
C=C(O)CC(=S)Br | C=C(S)Br.C=C=O | +22.9 ± 0.5 | 42.5 ± 0.5
C=[N+]=C=C(C)[O-] | C=C=O.[C-]#[N+]C | -0.4 ± 0.5 | 47.4 ± 0.4
C#CO/C(C)=N/S | C=C=NS.C=C=O | -1.0 ± 0.5 | 47.4 ± 0.5
C[Si](C)(C)CC(=O)N=[N+]=[N-] | C=C=O.C[Si](C)(C)N=[N+]=[N-] | +16.2 ± 0.7 | 54.3 ± 0.7
CC(=O)C1C=CC=C1 | C1=CCC=C1.C=C=O | +27.9 ± 0.3 | 58.4 ± 0.3
CC(=O)Oc1cnn[nH]1 | C=C=O.O=C1CN=NN1 | +35.7 ± 0.6 | 62.3 ± 0.7
CC(=O)CC(=O)N=[N+]=[N-] | C=C=O.CC(=O)N=[N+]=[N-] | +24.9 ± 0.6 | 64.2 ± 0.6
CC(=O)Oc1cnn[nH]1 | C=C=O.Oc1cnn[nH]1 | +35.8 ± 0.6 | 65.1 ± 0.6
CC(=O)N1OC[C@@H](C)C[C@H]1C | C=C=O.C[C@@H]1CON[C@H](C)C1 | +41.1 ± 0.8 | 67.6 ± 0.8
C=CC(=C)C(O)C(C)=O | C=C/C(C)=C/O.C=C=O | +25.1 ± 0.4 | 71.9 ± 0.4
CC(=O)NCl | C=C=O.NCl | +34.8 ± 0.3 | 72.1 ± 0.4
[N-]=[N+]=NC(=O)CC1CC1 | C=C=O.[N-]=[N+]=NC1CC1 | +40.0 ± 0.6 | 110.9 ± 2.1